Computed reactions and their energies (gas phase, electronic energies; reactants and products apart)

{"reactant": "N=COCBr", "reactions_kj_mol": [{"product": "Br.C#N.C=O", "reaction_energy": 113, "error": 2}, {"product": "O=CNCBr", "reaction_energy": -73, "error": 1, "type": "[1,3] shift of a group"}, {"product": "C#N.OCBr", "reaction_energy": 45, "error": 2, "type": "loss of hydrogen cyanide"}, {"product": "N[C@@H]1O[C@@H]1Br", "reaction_energy": 54, "error": 1}]}


{"reactant": "OC(O)Br.SC1CCCS1", "reactions_kj_mol": [{"product": "Br.O=CO.SC1CCCS1", "reaction_energy": -12, "error": 3, "type": "loss of hydrogen bromide"}]}


{"reactant": "C=C1OC1ON.CC1=C(P)C1=O", "reactions_kj_mol": [{"product": "C[C@@]1([C@@]2(C)O[C@@H]2ON)C(=O)C1=P", "reaction_energy": -111, "error": 4, "type": "addition"}, {"product": "C[C@@]1([C@]2(C)O[C@H]2ON)C(=O)C1=P", "reaction_energy": -112, "error": 4, "type": "addition"}, {"product": "C[C@@]1(C[C@H]2O[C@H]2ON)C(=O)C1=P", "reaction_energy": -93, "error": 4, "type": "addition"}, {"product": "C=C1C(=O)[C@@]1(P)[C@@]1(C)O[C@@H]1ON", "reaction_energy": -88, "error": 4, "type": "addition"}]}